Calculated reactions, lowest barriers found (gas phase, electronic energies; relative to the pair in contact; products in contact; closed-shell steps only)

C=[N+]([O-])[O-].CC(=O)OC(=O)C[N+](=O)[O-]
1. CC(=O)OC([O-])(CC[N+](=O)[O-])[N+](=O)[O-]; ΔE -103 ± 4 kJ/mol, Ea = 94 ± 4 kJ/mol
2. C=[N+]([O-])OCC(=O)OC(C)=O.O=N[O-]; ΔE +3 ± 4 kJ/mol, Ea = 102 ± 4 kJ/mol
3. CC(=O)OC(=O)CN=O.O=[N+]([O-])C[O-]; ΔE -38 ± 4 kJ/mol, Ea = 111 ± 4 kJ/mol


C=[N+]([O-])[O-].c1ccc(CC2CS2)cc1
1. C=[N+]([O-])OC(C[S-])Cc1ccccc1; ΔE +11 ± 4 kJ/mol, Ea = 81 ± 4 kJ/mol
2. C=C([S-])Cc1ccccc1.C=[N+]([O-])O; ΔE -20 ± 4 kJ/mol, Ea = 220 ± 9 kJ/mol


C=[N+]([O-])[O-].N=C=NCc1ccc(Cl)cc1
1. [NH-]/C(C[N+](=O)[O-])=N/Cc1ccc(Cl)cc1; ΔE -29 ± 4 kJ/mol, Ea = 64 ± 4 kJ/mol


C=NC#N.CS.[Br-]
1. CN(C#N)CBr.[SH-]; ΔE +56 ± 3 kJ/mol, Ea = 330 ± 2 kJ/mol